Calculated reactions, lowest barriers found (electronic energies, gas phase; reactants and products apart; closed-shell steps only)

Start: CCC(O)(/C=C\ON)OC
- CCC(=O)/C=C\ON.CO: ΔE = 7.5 ± 0.7 kcal/mol, Ea = 42.1 ± 0.7 kcal/mol  (loss of methanol)
- C=O.CC/C(O)=C\CON: ΔE = 15.7 ± 0.7 kcal/mol, Ea = 50.8 ± 0.7 kcal/mol  (loss of formaldehyde)
- C=O.CC/C(O)=C/CON: ΔE = 12.8 ± 0.7 kcal/mol, Ea = 51.6 ± 0.7 kcal/mol  (loss of formaldehyde)
- C=C.CO/C(O)=C/CON: ΔE = 26.4 ± 0.7 kcal/mol, Ea = 63.7 ± 0.7 kcal/mol  (loss of ethylene)
- CCC(=C=CON)OC.O: ΔE = 29.3 ± 0.7 kcal/mol, Ea = 68.0 ± 0.7 kcal/mol  (loss of water)
Start: CN(C=C=CNO)CO
- C/N=C/C=C\NO.C=O: ΔE = -4.0 ± 0.6 kcal/mol, Ea = 24.2 ± 0.6 kcal/mol  (loss of formaldehyde)
- C/N=C\C=C\NO.C=O: ΔE = -0.3 ± 0.6 kcal/mol, Ea = 43.6 ± 0.7 kcal/mol  (loss of formaldehyde)
- C=O.CNC=C=CNO: ΔE = 21.3 ± 0.6 kcal/mol, Ea = 44.7 ± 0.6 kcal/mol  (loss of formaldehyde)
- C#CCNO.C/N=C\O: ΔE = 13.3 ± 0.6 kcal/mol, Ea = 52.2 ± 0.6 kcal/mol
- CN1C=C(CNO)OC1: ΔE = -18.2 ± 0.6 kcal/mol, Ea = 66.4 ± 0.6 kcal/mol
- CN(C=C=C=N)CO.O: ΔE = -27.0 ± 0.6 kcal/mol, Ea = 70.1 ± 0.7 kcal/mol  (loss of water)
Start: C[C@H](Br)[C@@]1(C)CS[C@H]1C
- Br.C=C[C@@]1(C)CS[C@H]1C: ΔE = 23.5 ± 0.7 kcal/mol, Ea = 54.4 ± 0.6 kcal/mol  (loss of hydrogen bromide)
- C=C[C@](C)(CS)[C@H](C)Br: ΔE = 6.1 ± 0.7 kcal/mol, Ea = 62.7 ± 2.1 kcal/mol
- C=C(C)C(C)Br.CC=S: ΔE = 25.6 ± 0.7 kcal/mol, Ea = 71.5 ± 2.1 kcal/mol  (retro-[2+2] cycloaddition)
- C[C@H](Br)[C@]1(C)CCSC1: ΔE = -12.9 ± 0.6 kcal/mol, Ea = 84.7 ± 0.6 kcal/mol
Start: C=C(F)C(N)CO
- C/C(F)=C/N.C=O: ΔE = 17.2 ± 0.5 kcal/mol, Ea = 44.5 ± 0.5 kcal/mol  (loss of formaldehyde)
- C/C(F)=C\N.C=O: ΔE = 20.4 ± 0.5 kcal/mol, Ea = 47.7 ± 0.5 kcal/mol  (loss of formaldehyde)
- C[C@]1(F)OC[C@H]1N: ΔE = -2.8 ± 0.5 kcal/mol, Ea = 68.2 ± 0.5 kcal/mol
- C=C(N)C(=C)F.O: ΔE = 7.1 ± 0.5 kcal/mol, Ea = 73.3 ± 0.5 kcal/mol  (loss of water)
- C=C(F)/C=C/O.N: ΔE = 10.5 ± 0.5 kcal/mol, Ea = 76.9 ± 0.5 kcal/mol  (loss of ammonia)
- C[C@]1(F)N[C@H]1CO: ΔE = 7.4 ± 0.5 kcal/mol, Ea = 82.5 ± 0.5 kcal/mol
- C#CC(N)CO.F: ΔE = 27.5 ± 0.5 kcal/mol, Ea = 83.0 ± 0.5 kcal/mol  (loss of hydrogen fluoride)
- C=C(F)CN.C=O: ΔE = 22.3 ± 0.5 kcal/mol, Ea = 95.2 ± 0.5 kcal/mol  (loss of formaldehyde)
Start: CC(C)[C@H](C)[C@@H](C)N=N
- C/C=N/N.CC=C(C)C: ΔE = 15.9 ± 0.6 kcal/mol, Ea = 55.7 ± 0.6 kcal/mol
- C/C=N/N.C=CC(C)C: ΔE = 19.0 ± 0.6 kcal/mol, Ea = 56.1 ± 0.7 kcal/mol
- CC(=[N+]=[N-])C(C)C(C)C.[H][H]: ΔE = 29.1 ± 0.6 kcal/mol, Ea = 56.4 ± 0.6 kcal/mol  (loss of hydrogen)
Start: C#COCN.N#COC(=O)F
- C=N.N=C=O.O=C=CC(=O)F: ΔE = -51.7 ± 0.8 kcal/mol, Ea = 4.9 ± 0.8 kcal/mol  (loss of isocyanic acid)
- C#COCNC(O)(F)OC#N: ΔE = -9.4 ± 0.8 kcal/mol, Ea = 31.8 ± 0.8 kcal/mol  (addition)
Start: C=NCC[SiH3].CC/N=C(/C)S
- C/C=N/C(C)(S)CNCC[SiH3]: ΔE = -16.6 ± 0.8 kcal/mol, Ea = 34.7 ± 0.8 kcal/mol  (addition)
- CCNC(C)(S)C/N=C/C[SiH3]: ΔE = -17.4 ± 0.8 kcal/mol, Ea = 38.0 ± 0.8 kcal/mol  (addition)
Start: CC(=C=O)OC(N)(F)F
- CC(=C=O)OC(=N)F.F: ΔE = 16.9 ± 0.6 kcal/mol, Ea = 47.6 ± 0.6 kcal/mol  (loss of hydrogen fluoride)
- CC1OC(F)(F)NC1=O: ΔE = -42.3 ± 0.6 kcal/mol, Ea = 49.4 ± 0.6 kcal/mol
- CC(=O)C=O.N=C(F)F: ΔE = 4.6 ± 0.6 kcal/mol, Ea = 52.6 ± 0.8 kcal/mol
- CC(O)=C=O.N=C(F)F: ΔE = 25.1 ± 0.6 kcal/mol, Ea = 62.5 ± 0.6 kcal/mol